Calculated reaction energies (gas phase, electronic energies; products apart; from a machine-learned potential, ±0.6 kcal/mol)

From C=C(C)C(O)(F)CO
- C=C(C)C(=O)CO.F: ΔE = 6 kcal/mol  (loss of hydrogen fluoride)
- C=O.CC(C)=C(O)F: ΔE = 25 kcal/mol  (loss of formaldehyde)
- C=C(C)/C(O)=C/O.F: ΔE = 14 kcal/mol  (loss of hydrogen fluoride)
- CC1(C)OCC1(O)F: ΔE = 7 kcal/mol
- C=C(C)/C(F)=C\O.O: ΔE = 22 kcal/mol  (loss of water)